Calculated reactions, lowest barriers found (gas phase, no zero-point energy; products apart; ±3 kJ/mol)

Reactions of c1csc([C@H]2[C@H]3C[C@H]32)c1

| product | reaction energy (kJ/mol) | barrier (kJ/mol) | kind |
|---|---|---|---|
| C=C/C=C/c1cccs1 | -131 | 176 |  |
| C1=CS/C(=C/C2C=C2)C1 | 110 | 258 |  |
| C1=C[C@H]2SC1=C[C@H]1C[C@H]12 | 143 | 370 | [1,5] shift of a group |

Reactions of CO[SiH](N)C1[BH2-][S+]1OC

| product | reaction energy (kJ/mol) | barrier (kJ/mol) | kind |
|---|---|---|---|
| B[C@H](SOC)[Si@@H](N)OC | 18 | 34 | ring opening |
| COSBC[SiH](N)OC | -111 | 202 |  |
| COB[C@H](S)[Si@@H](N)OC | -218 | 219 |  |
| CO.CO[SiH](N)C1=[S+][BH2-]1 | 54 | 248 | loss of methanol |
| C=O.CO[S+]1[BH2-]C1[SiH2]N | 221 | 318 | loss of formaldehyde |
| C.CO[S+]1[BH2-]C1[Si](N)=O | 44 | 349 | loss of methane |

Reactions of Nc1ccc([C@H]2[C@H]3C[C@H]32)cc1

| product | reaction energy (kJ/mol) | barrier (kJ/mol) | kind |
|---|---|---|---|
| C=C/C=C/c1ccc(N)cc1 | -129 | 176 |  |